Loss of hydrogen sulfide, calculated barrier (gas phase, no zero-point energy; closed-shell steps only)

(barrier; kcal/mol)
- C[C@@H](S)[C@H]1COC1(C)C → C/C=C1\COC1(C)C.S: 71.8 ± 0.7
- CC(S)CCP(C)N → C=CCCP(C)N.S: 70.8 ± 0.6
- NC1=C(CS)C1 → C=C1C=C1N.S: 49.4 ± 0.5
- CC(S)(Cl)CCN → C/C(Cl)=C\CN.S: 67.8 ± 2.1
- CS[C@@H](CO)[C@H](C)CS → C=C(C)C(CO)SC.S: 74.2 ± 0.6
- OC1=NC(S)/C1=C/Cl → O=C1N=C/C1=C/Cl.S: 67.4 ± 0.6